Lowest calculated barriers found (gas phase, no zero-point energy; reactants and products apart; closed-shell steps only)

reactant: C=C1CP1C.CC(CO)CO
product: C[C@H](CO)C[C@]1(CO)CP1C
barrier: 80.7 ± 0.8 kcal/mol
reaction energy: -31.7 ± 0.8 kcal/mol

reactant: C=C1CP1C.CC(CO)CO
product: C[C@H](CO)[C@@H](O)C[C@@H]1CP1C
barrier: 89.4 ± 0.8 kcal/mol
reaction energy: -32.8 ± 0.8 kcal/mol


reactant: C=C=C(OC(C)S)C(C)C
product: C=CC(=O)C(C)C.CC=S
barrier: 31.9 ± 0.7 kcal/mol
reaction energy: -7.8 ± 0.7 kcal/mol

reactant: C=C=C(OC(C)S)C(C)C
product: C=C=C(O)C(C)C.CC=S
barrier: 43.9 ± 0.7 kcal/mol
reaction energy: 16.9 ± 0.7 kcal/mol

reactant: C=C=C(OC(C)S)C(C)C
product: CC#CC(C)C.CC(=O)S
barrier: 48.0 ± 0.7 kcal/mol
reaction energy: -4.8 ± 0.7 kcal/mol

reactant: C=C=C(OC(C)S)C(C)C
product: C=C=C(OC=C)C(C)C.S
barrier: 65.0 ± 0.7 kcal/mol
reaction energy: 23.8 ± 0.7 kcal/mol

reactant: C=C=C(OC(C)S)C(C)C
product: C.C=C=C(OC=S)C(C)C
barrier: 90.2 ± 2.1 kcal/mol
reaction energy: 14.3 ± 0.7 kcal/mol


reactant: C=CN(O)S.O=NC=C=CF
product: [O-]/[N+](S)=C/CC(/C=N/O)=C\F
barrier: 2.8 ± 0.8 kcal/mol
reaction energy: -62.9 ± 0.8 kcal/mol

reactant: C=CN(O)S.O=NC=C=CF
product: ON(S)C1CON=C/C1=C\F
barrier: 14.2 ± 0.8 kcal/mol
reaction energy: -69.3 ± 0.8 kcal/mol


reactant: C=C(F)C#COCC
product: C=C.C=C(F)C=C=O
barrier: 33.1 ± 0.6 kcal/mol
reaction energy: -13.1 ± 0.6 kcal/mol

reactant: C=C(F)C#COCC
product: C=C(F)C(=C=O)CC
barrier: 49.7 ± 2.1 kcal/mol
reaction energy: -40.4 ± 0.6 kcal/mol

reactant: C=C(F)C#COCC
product: C#CC#COCC.F
barrier: 73.6 ± 0.6 kcal/mol
reaction energy: 22.9 ± 0.6 kcal/mol


reactant: C/C(N)=C(\C)C(=O)S
product: CC(=N)/C(C)=C(\O)S
barrier: 11.6 ± 0.6 kcal/mol
reaction energy: 11.1 ± 0.6 kcal/mol

reactant: C/C(N)=C(\C)C(=O)S
product: CC(=N)C(C)C(=O)S
barrier: 62.1 ± 0.6 kcal/mol
reaction energy: 8.1 ± 0.6 kcal/mol


reactant: C[C@H]1C(=O)[C@@H](C#N)[C@H]1C[SiH3]
product: C/C=C\C[SiH3].N#CC=C=O
barrier: 42.0 ± 0.7 kcal/mol
reaction energy: 24.9 ± 0.7 kcal/mol

reactant: C[C@H]1C(=O)[C@@H](C#N)[C@H]1C[SiH3]
product: CC=C=O.N#C/C=C\C[SiH3]
barrier: 51.9 ± 0.7 kcal/mol
reaction energy: 21.6 ± 0.7 kcal/mol

reactant: C[C@H]1C(=O)[C@@H](C#N)[C@H]1C[SiH3]
product: C[C@H]1C(=O)[C@H]2C=N[SiH2]C[C@@H]12
barrier: 69.7 ± 0.7 kcal/mol
reaction energy: -17.9 ± 0.7 kcal/mol

reactant: C[C@H]1C(=O)[C@@H](C#N)[C@H]1C[SiH3]
product: C[C@@]1(C=O)[C@@H](C#N)[C@H]1C[SiH3]
barrier: 73.2 ± 0.7 kcal/mol
reaction energy: 2.3 ± 0.7 kcal/mol


reactant: C/C(=C\[SiH3])C(C)(N)C#CO
product: C[C@]1(N)C(=C=O)[C@]1(C)C[SiH3]
barrier: 33.5 ± 0.7 kcal/mol
reaction energy: -18.2 ± 0.7 kcal/mol

reactant: C/C(=C\[SiH3])C(C)(N)C#CO
product: C/C(=C\[SiH3])C(C)([NH3+])C#C[O-]
barrier: 36.2 ± 0.7 kcal/mol
reaction energy: 10.3 ± 0.7 kcal/mol

reactant: C/C(=C\[SiH3])C(C)(N)C#CO
product: C[C@@]1(C=[SiH2])/C(=C/O)[C@]1(C)N
barrier: 45.3 ± 0.7 kcal/mol
reaction energy: 10.9 ± 0.7 kcal/mol

reactant: C/C(=C\[SiH3])C(C)(N)C#CO
product: C/C(=C\[SiH3])C(C)(N)C=C=O
barrier: 61.7 ± 0.7 kcal/mol
reaction energy: -31.3 ± 0.7 kcal/mol

reactant: C/C(=C\[SiH3])C(C)(N)C#CO
product: C#CO.CC(=N)/C(C)=C/[SiH3]
barrier: 67.9 ± 0.7 kcal/mol
reaction energy: 14.3 ± 0.7 kcal/mol

reactant: C/C(=C\[SiH3])C(C)(N)C#CO
product: C=C(C#CO)/C(C)=C/[SiH3].N
barrier: 72.4 ± 0.7 kcal/mol
reaction energy: 9.8 ± 0.7 kcal/mol


reactant: C/C=C(/S)OC(F)=S
product: CC=C=S.O=C(F)S
barrier: 26.9 ± 0.6 kcal/mol
reaction energy: 5.6 ± 0.6 kcal/mol

reactant: C/C=C(/S)OC(F)=S
product: C/C=C1\OC(F)(S)S1
barrier: 44.3 ± 0.6 kcal/mol
reaction energy: 8.1 ± 0.6 kcal/mol

reactant: C/C=C(/S)OC(F)=S
product: CC=C=S.F.O=C=S
barrier: 46.0 ± 0.6 kcal/mol
reaction energy: -4.5 ± 0.6 kcal/mol

reactant: C/C=C(/S)OC(F)=S
product: CC=C=S.OC(F)=S
barrier: 54.0 ± 0.6 kcal/mol
reaction energy: 14.1 ± 0.6 kcal/mol

reactant: C/C=C(/S)OC(F)=S
product: C/C=C(\F)S.O=C=S
barrier: 56.3 ± 0.6 kcal/mol
reaction energy: -15.4 ± 0.6 kcal/mol

reactant: C/C=C(/S)OC(F)=S
product: CCC(=S)OC(F)=S
barrier: 56.6 ± 0.6 kcal/mol
reaction energy: -3.0 ± 0.6 kcal/mol


reactant: COC1SN1C
product: CN=S=COC
barrier: 40.2 ± 0.4 kcal/mol
reaction energy: 18.9 ± 0.4 kcal/mol

reactant: COC1SN1C
product: C/N=C(\S)OC
barrier: 45.7 ± 2.0 kcal/mol
reaction energy: -27.3 ± 0.4 kcal/mol

reactant: COC1SN1C
product: C/N=C(/S)OC
barrier: 46.5 ± 2.0 kcal/mol
reaction energy: -21.8 ± 0.4 kcal/mol

reactant: COC1SN1C
product: C=NC(S)OC
barrier: 50.0 ± 2.0 kcal/mol
reaction energy: -11.9 ± 0.4 kcal/mol


reactant: CCC(=C=O)CC(CO)NC
product: CC[C@H]1C[C@H](NC)COC1=O
barrier: 46.1 ± 0.8 kcal/mol
reaction energy: -29.6 ± 0.8 kcal/mol

reactant: CCC(=C=O)CC(CO)NC
product: C/N=C/CO.C=C(C=O)CC
barrier: 60.4 ± 2.1 kcal/mol
reaction energy: 10.5 ± 0.8 kcal/mol

reactant: CCC(=C=O)CC(CO)NC
product: CC[C@H]1C[C@@H](NC)CO1.[C-]#[O+]
barrier: 66.3 ± 0.8 kcal/mol
reaction energy: -9.5 ± 0.8 kcal/mol

reactant: CCC(=C=O)CC(CO)NC
product: C=C.CNC(CO)CC#CO
barrier: 70.5 ± 0.8 kcal/mol
reaction energy: 56.5 ± 0.8 kcal/mol

reactant: CCC(=C=O)CC(CO)NC
product: CCC(=C=O)C/C=N\C.CO
barrier: 81.6 ± 2.1 kcal/mol
reaction energy: 22.9 ± 0.8 kcal/mol


reactant: C/N=C/N(C)N.F/C=C/C(S)N1OS1
product: CN(N)CN(C)C(F)/C=C(/S)N1OS1
barrier: 44.8 ± 1.0 kcal/mol
reaction energy: -8.2 ± 1.0 kcal/mol


reactant: BrC1=COPS1.C=C(CO)CBr
product: OCC(CBr)CP1OC=C(Br)S1
barrier: 26.3 ± 0.9 kcal/mol
reaction energy: -30.9 ± 0.8 kcal/mol

reactant: BrC1=COPS1.C=C(CO)CBr
product: O/C=C(\CBr)CC1(Br)COPS1
barrier: 37.2 ± 0.8 kcal/mol
reaction energy: -29.2 ± 0.8 kcal/mol

reactant: BrC1=COPS1.C=C(CO)CBr
product: OC/C(=C\Br)CC1(Br)COPS1
barrier: 40.1 ± 0.8 kcal/mol
reaction energy: -22.2 ± 0.8 kcal/mol